Calculated reaction path (gas phase, electronic energies; machine-learned potential, ±1.8 kJ/mol)

NO[C@H]1N[C@H]1O → NOC(N)C=O

Start (Å)
N 1.476 1.243 0.807
O 0.376 1.187 -0.121
C -0.532 0.267 0.401
N -1.483 -0.164 -0.601
C -0.485 -1.112 -0.120
O 0.479 -1.497 -1.031
H 2.213 0.702 0.363
H 1.762 2.215 0.750
H -0.848 0.485 1.413
H -2.408 -0.312 -0.221
H -0.790 -1.943 0.498
H 0.615 -0.745 -1.615

Saddle point (Å), 173 kJ/mol above the start
N 1.479 0.952 0.913
O 0.480 1.126 -0.109
C -0.577 0.164 0.167
N -1.457 0.012 -0.909
C -0.069 -1.229 0.094
O 0.259 -1.635 -1.068
H 2.350 0.947 0.394
H 1.469 1.823 1.433
H -0.995 0.402 1.147
H -2.268 0.614 -0.847
H 0.008 -1.933 0.916
H -0.305 -0.918 -1.609

Product (Å), -90 kJ/mol from the start
N 1.553 0.971 0.711
O 0.451 0.991 -0.214
C -0.474 0.013 0.211
N -1.668 0.068 -0.568
C 0.101 -1.392 0.081
O 1.163 -1.636 -0.430
H 2.277 0.450 0.225
H 1.847 1.941 0.726
H -0.715 0.176 1.266
H -2.158 0.937 -0.414
H -0.550 -2.188 0.481
H -1.454 -0.007 -1.552

Changing bonds at start, saddle and product (Å; atoms numbered as listed): N4-C5 1.46, 2.11, 2.38; O6-H12 0.96, 1.06, 3.28; N4-H12 2.40, 1.64, 1.01


COCC1(O)CCCCO1 → COCC(=O)CCCCO

Start (Å)
C -1.385 -0.391 -3.206
O -1.045 -0.118 -1.867
C 0.322 -0.339 -1.627
C 0.614 -0.140 -0.150
O 2.015 -0.226 0.043
C 0.177 1.218 0.359
C 0.488 1.375 1.849
C 0.244 0.054 2.599
C -0.630 -0.866 1.773
O -0.016 -1.200 0.530
H -1.201 -1.441 -3.452
H -2.445 -0.179 -3.319
H -0.815 0.237 -3.896
H 0.604 -1.366 -1.895
H 0.938 0.356 -2.209
H 2.234 -1.162 0.004
H 0.681 1.985 -0.230
H -0.891 1.310 0.164
H -0.138 2.168 2.259
H 1.522 1.684 1.976
H 1.191 -0.451 2.790
H -0.234 0.231 3.563
H -1.603 -0.404 1.582
H -0.800 -1.816 2.274

Saddle point (Å), 169 kJ/mol above the start
C -1.461 -0.299 -3.191
O -1.036 -0.019 -1.877
C 0.344 -0.247 -1.726
C 0.781 0.015 -0.308
O 2.035 -0.303 -0.044
C 0.186 1.236 0.350
C 0.565 1.332 1.826
C 0.316 0.014 2.585
C -0.480 -0.986 1.770
O 0.191 -1.301 0.540
H -1.280 -1.346 -3.448
H -2.527 -0.096 -3.237
H -0.942 0.335 -3.916
H 0.611 -1.277 -1.979
H 0.925 0.426 -2.370
H 1.348 -1.251 0.580
H 0.566 2.101 -0.197
H -0.894 1.226 0.207
H -0.009 2.142 2.276
H 1.616 1.597 1.904
H 1.268 -0.448 2.847
H -0.217 0.195 3.519
H -1.465 -0.604 1.501
H -0.613 -1.925 2.304

Product (Å), 19 kJ/mol from the start
C -0.815 0.424 -3.676
O -0.467 0.784 -2.358
C 0.609 0.016 -1.884
C 0.935 0.386 -0.451
O 2.042 0.149 -0.015
C -0.166 1.003 0.364
C 0.145 1.113 1.850
C 0.409 -0.209 2.572
C -0.595 -1.310 2.277
O -0.403 -1.905 0.994
H -1.098 -0.631 -3.732
H -1.663 1.038 -3.965
H 0.015 0.604 -4.365
H 0.355 -1.053 -1.888
H 1.507 0.158 -2.492
H 0.495 -2.242 0.970
H -0.364 1.990 -0.062
H -1.071 0.424 0.177
H -0.704 1.608 2.327
H 1.008 1.765 1.989
H 1.406 -0.575 2.319
H 0.408 -0.022 3.647
H -1.612 -0.918 2.266
H -0.548 -2.079 3.052

Bond lengths, start to saddle to product (Å; atoms in order): C4-O10 1.41, 1.67, 3.02; O5-H16 0.96, 1.33, 3.01; O10-H16 2.31, 1.16, 0.96


C[Si@@H](O)N[C@H](F)[Si](C)(C)N → C[SiH](O)F.C[Si](C)(N)C=N

Start (Å)
C 1.995 -0.847 2.684
Si 0.149 -1.004 2.603
O -0.577 0.045 3.637
N -0.341 -0.761 0.961
C 0.159 0.314 0.202
F -0.202 1.585 0.824
Si -0.560 0.373 -1.553
C -0.049 1.991 -2.314
C 0.054 -1.081 -2.532
N -2.253 0.167 -1.332
H 2.488 -1.578 2.043
H 2.325 0.148 2.388
H 2.329 -1.010 3.709
H -0.316 -2.335 3.020
H -0.631 0.947 3.318
H -1.302 -0.972 0.723
H 1.249 0.325 0.236
H 1.038 2.067 -2.363
H -0.413 2.826 -1.715
H -0.440 2.095 -3.326
H -0.190 -2.019 -2.033
H -0.391 -1.097 -3.529
H 1.137 -1.037 -2.658
H -2.813 0.898 -0.926
H -2.787 -0.358 -2.004

Saddle point (Å), 90 kJ/mol above the start
C 1.979 -0.412 2.805
Si 0.142 -0.544 2.668
O -0.893 0.515 3.325
N -0.321 -0.912 0.933
C 0.329 -0.356 -0.032
F 0.327 1.467 1.407
Si -0.547 0.071 -1.664
C -0.098 1.836 -1.977
C -0.012 -1.112 -2.988
N -2.201 -0.213 -1.302
H 2.460 -1.227 2.260
H 2.341 0.543 2.437
H 2.257 -0.525 3.854
H -0.251 -1.825 3.298
H -0.718 1.331 2.815
H -1.293 -1.120 0.709
H 1.357 -0.092 0.184
H 0.974 1.932 -2.154
H -0.334 2.431 -1.094
H -0.627 2.236 -2.843
H -0.291 -2.137 -2.744
H -0.468 -0.853 -3.945
H 1.070 -1.082 -3.121
H -2.753 0.496 -0.846
H -2.769 -0.764 -1.923

Product (Å), -40 kJ/mol from the start
C 1.367 -0.823 3.453
Si 0.286 0.670 3.456
O 0.437 1.521 4.846
N -0.548 -0.698 0.630
C 0.008 -0.050 -0.327
F 0.760 1.609 2.256
Si -0.553 -0.122 -2.128
C -0.793 1.633 -2.703
C 0.732 -1.016 -3.134
N -2.007 -1.029 -2.180
H 1.292 -1.330 2.493
H 2.408 -0.545 3.624
H 1.072 -1.520 4.239
H -1.149 0.426 3.340
H 1.316 1.726 5.157
H -1.324 -1.252 0.256
H 0.848 0.585 -0.028
H 0.108 2.222 -2.532
H -1.606 2.113 -2.157
H -1.030 1.672 -3.767
H 0.818 -2.057 -2.823
H 0.488 -0.993 -4.196
H 1.712 -0.554 -3.006
H -2.910 -0.623 -2.015
H -2.077 -1.887 -2.695

Changing bonds at start, saddle and product (Å; atoms numbered as listed): Si2-N4 1.73, 1.83, 3.25; C5-F6 1.46, 2.32, 3.16; Si2-F6 3.16, 2.38, 1.60